Calculated reaction energies (electronic energies, gas phase; reactants and products apart; closed-shell steps only; ±0.5 kcal/mol)

COC(=O)C(C)Br
→ Br.C=CC(=O)OC: energy change 19.3 kcal/mol  (loss of hydrogen bromide)
→ CO[C@]1(Br)O[C@@H]1C: energy change 37.9 kcal/mol
→ COC(=O)CCBr: energy change -1.1 kcal/mol
→ CO/C(O)=C(\C)Br: energy change 24.8 kcal/mol  ([1,3] hydrogen shift)
→ CC(Br)=C=O.CO: energy change 46.3 kcal/mol  (loss of methanol)
→ Br.CC1COC1=O: energy change 16.9 kcal/mol  (loss of hydrogen bromide)
→ COC(C)C(=O)Br: energy change 13.8 kcal/mol
→ C=O.CC(Br)[C]O: energy change 80.7 kcal/mol  (loss of formaldehyde)

* * *

C#N.FC(F)(F)OCCBr
→ FC(F)(F)OCC/N=C\Br: energy change -7.0 kcal/mol
→ [CH]NC(Br)COC(F)(F)F: energy change 35.0 kcal/mol  (addition)
→ N=CC(Br)COC(F)(F)F: energy change -8.8 kcal/mol  (addition)
→ N=CC(CBr)OC(F)(F)F: energy change -7.4 kcal/mol  (addition)